Computed reactions and their energies (gas phase, electronic energies; relative to separate molecules; closed-shell steps only; machine-learned potential, ±0.6 kcal/mol)

reaction, reaction energy (kcal/mol)
C=CC1=CNO1.N#CSCN>>NCSC1=NCC=C2ONC21,-21.1
C=CC1=CNO1.N#CSCN>>C=CC1=CN(C(=N)SCN)O1,-15.1
CC[C@@]1(Br)CN2C[C@@H]21>>CC[C@](C)(Br)[C@H]1C=N1,-2.0
CC[C@@]1(Br)CN2C[C@@H]21>>CCC1=C(Br)CNC1,-27.8
CC[C@@]1(Br)CN2C[C@@H]21>>CC[C@@]1(Br)C=N[C@@H]1C,-15.6